c1cc(C2CO2)ccn1 with 9 partners: lowest computed barriers found (gas phase, electronic energies; relative to separate molecules; closed-shell steps only)

phosphaethene: C1=N[C@@H]2C=C([C@H]3CO3)[C@H]1CP2, barrier 65 ± 3 kJ/mol, ΔE -51 ± 3 kJ/mol
formonitrile oxide: C1=C[C@@]2([C@@H]3CO3)C=NO[C@H]2C=N1, barrier 105 ± 4 kJ/mol, ΔE -37 ± 4 kJ/mol
hydrogen chloride: OCC(Cl)c1ccncc1, barrier 119 ± 3 kJ/mol, ΔE -122 ± 3 kJ/mol
hydrogen sulfide: S[C@@H]1C=C([C@@H]2CO2)C=CN1, barrier 119 ± 3 kJ/mol, ΔE 32 ± 3 kJ/mol
methylborane: C[BH-]1C2C=NCC=C2C2C[O+]12, barrier 129 ± 3 kJ/mol, ΔE -45 ± 3 kJ/mol
nitrone: CN(O)Cc1cc(C2CO2)ccn1, barrier 153 ± 4 kJ/mol, ΔE -100 ± 4 kJ/mol
hydrogen cyanide: C1=C([C@@H]2CO2)[C@H]2C=N[C@@H]1N=C2, barrier 163 ± 3 kJ/mol, ΔE 62 ± 3 kJ/mol
hydroxyborane: CC(OBO)c1ccncc1, barrier 175 ± 3 kJ/mol, ΔE -323 ± 3 kJ/mol
trimethylphosphine: C=C(O[PH](C)(C)C)c1ccncc1, barrier 241 ± 9 kJ/mol, ΔE -51 ± 4 kJ/mol